Calculated reaction path (electronic energies, gas phase; ±2 kJ/mol)

C=C(C)N(C)/N=C/C → CC#N.CN=C(C)C

Reactant (Å):
C 1.62 1.31 -1.10
C 0.77 0.96 -0.14
C 1.13 0.89 1.32
N -0.59 0.66 -0.49
C -1.57 1.59 0.06
N -1.02 -0.64 -0.27
C -0.17 -1.59 -0.36
C -0.62 -3.01 -0.20
H 2.65 1.56 -0.87
H 1.29 1.35 -2.13
H 0.60 1.65 1.89
H 0.85 -0.08 1.74
H 2.20 1.03 1.46
H -1.65 1.52 1.15
H -2.54 1.36 -0.37
H -1.28 2.60 -0.22
H 0.88 -1.40 -0.57
H -1.69 -3.03 0.01
H -0.09 -3.49 0.62
H -0.41 -3.58 -1.10

Transition state (Å), 134 kJ/mol above it:
C 1.49 0.40 -0.92
C 0.59 1.05 -0.06
C 0.98 1.33 1.36
N -0.65 1.13 -0.51
C -1.65 1.73 0.35
N -1.29 -0.83 -0.29
C -0.34 -1.55 -0.53
C -0.21 -3.04 -0.61
H 2.51 0.23 -0.62
H 1.27 0.40 -1.98
H 0.69 2.34 1.66
H 0.47 0.64 2.03
H 2.05 1.23 1.50
H -1.61 1.39 1.38
H -2.63 1.49 -0.05
H -1.52 2.82 0.33
H 0.71 -0.94 -0.73
H -1.15 -3.52 -0.39
H 0.55 -3.37 0.10
H 0.13 -3.32 -1.61

Product (Å), at -129 kJ/mol:
C 1.93 0.01 -0.46
C 0.70 0.76 -0.05
C 0.72 1.40 1.31
N -0.29 0.79 -0.86
C -1.48 1.50 -0.42
N -0.71 -1.74 1.77
C -0.76 -2.08 0.67
C -0.80 -2.48 -0.73
H 2.80 0.68 -0.47
H 1.81 -0.42 -1.45
H 0.36 2.43 1.28
H 0.06 0.83 1.98
H 1.72 1.39 1.74
H -1.90 1.05 0.48
H -2.23 1.45 -1.21
H -1.28 2.55 -0.21
H 2.14 -0.77 0.27
H -1.71 -3.04 -0.93
H 0.06 -3.10 -0.96
H -0.77 -1.58 -1.35

Bond lengths, start to saddle to product (Å; atoms in order): N4–N6 1.39, 2.08, 3.67; C7–H17 1.09, 1.23, 3.21; C1–H17 2.86, 1.56, 1.09


CC(C#N)C=O → CC=C=N.[C-]#[O+] (loss of carbon monoxide)

Reactant (Å):
C 0.80 0.36 -0.90
C -0.00 0.18 0.39
C 0.46 -0.96 1.19
N 0.80 -1.88 1.80
C -1.50 0.02 0.13
O -2.00 0.23 -0.94
H 1.85 0.50 -0.67
H 0.69 -0.52 -1.53
H 0.43 1.22 -1.44
H 0.10 1.07 1.02
H -2.10 -0.28 1.00

Transition state (Å), 228 kJ/mol above it:
C 0.92 0.45 -0.98
C 0.35 0.39 0.42
C 0.40 -0.75 1.17
N -0.19 -1.69 1.63
C -1.72 -0.20 0.23
O -2.47 0.29 -0.47
H 1.96 0.77 -0.98
H 0.87 -0.53 -1.46
H 0.35 1.16 -1.57
H 0.35 1.32 0.98
H -1.31 -1.27 1.08

Product (Å), at +93 kJ/mol:
C 1.24 0.49 -0.93
C 0.72 0.47 0.48
C 0.19 -0.59 1.03
N -0.20 -1.62 1.57
C -2.86 -0.31 -0.01
O -3.26 0.41 -0.77
H 2.28 0.79 -0.96
H 1.16 -0.49 -1.39
H 0.68 1.20 -1.55
H 0.78 1.36 1.09
H -1.20 -1.77 1.48

Changing bonds at start, saddle and product (Å; atoms numbered as listed): C2–C5 1.53, 2.16, 3.70; C5–H11 1.10, 1.42, 2.66; N4–H11 3.40, 1.32, 1.02


C/C=C1\C[C@@H]2[C@H](O)N12 → CCC1=NC(C=O)C1

Reactant (Å):
C -0.18 -0.00 2.54
C 0.67 -0.29 1.34
C 0.39 0.16 0.12
C -0.70 0.98 -0.52
C -0.01 0.66 -1.84
C 0.23 -0.78 -1.98
O -0.61 -1.77 -1.50
N 1.16 -0.06 -1.10
H 0.39 0.51 3.31
H -0.57 -0.92 2.98
H -1.04 0.62 2.27
H 1.57 -0.88 1.47
H -1.73 0.65 -0.41
H -0.62 2.04 -0.26
H 0.18 1.37 -2.63
H 0.71 -1.10 -2.89
H -0.61 -1.71 -0.54

Transition state (Å), 110 kJ/mol above it:
C -0.42 -0.44 2.30
C 0.49 -0.55 1.11
C 0.55 0.43 0.13
C -0.58 1.22 -0.49
C 0.12 0.78 -1.79
C 0.12 -0.70 -1.89
O -0.56 -1.47 -1.12
N 1.33 0.36 -0.98
H 0.09 0.04 3.14
H -0.75 -1.42 2.64
H -1.30 0.15 2.06
H 1.39 -1.15 1.22
H -1.60 0.89 -0.31
H -0.47 2.29 -0.34
H 0.23 1.40 -2.67
H 0.76 -1.14 -2.65
H -0.18 -1.21 0.05

Product (Å), at -107 kJ/mol:
C 0.27 0.47 2.53
C 0.61 -0.63 1.53
C 0.29 -0.22 0.13
C -0.97 0.31 -0.51
C -0.04 0.33 -1.74
C -0.36 -0.62 -2.86
O -1.46 -1.07 -3.07
N 1.07 -0.21 -0.89
H 0.85 1.37 2.33
H 0.48 0.14 3.54
H -0.79 0.73 2.47
H 1.66 -0.90 1.57
H -1.81 -0.38 -0.59
H -1.31 1.28 -0.16
H 0.21 1.31 -2.15
H 0.50 -0.89 -3.50
H 0.03 -1.53 1.76

Bond lengths, start to saddle to product (Å; atoms in order): C6–N8 1.47, 1.86, 2.47; O7–H17 0.96, 1.26, 5.07; C2–H17 2.68, 1.41, 1.09